Calculated start, saddle point and product (gas phase, electronic energies; machine-learned potential, ±0.03 eV)

CO[C@@H](N)[C@](O)(F)/C(Cl)=N/O → COC(N)C(=O)/C(Cl)=N/O.F (loss of hydrogen fluoride)

Start (Å)
C 2.07 1.39 -0.44
O 0.88 0.83 0.08
C 0.86 -0.58 -0.01
N 1.69 -1.29 0.90
C -0.61 -0.95 0.26
O -0.86 -0.85 1.60
F -0.79 -2.25 -0.16
C -1.57 -0.10 -0.56
Cl -1.33 -0.05 -2.25
N -2.52 0.46 0.05
O -3.38 1.16 -0.77
H 1.97 2.47 -0.39
H 2.22 1.09 -1.48
H 2.94 1.10 0.15
H 1.11 -0.89 -1.03
H 2.67 -1.19 0.69
H 1.51 -1.01 1.85
H -1.76 -0.50 1.71
H -4.01 1.54 -0.15

Saddle point (Å), 2.09 eV above the start
C 2.21 1.28 -0.62
O 1.03 0.93 0.08
C 0.81 -0.48 0.12
N 1.56 -1.22 1.07
C -0.67 -0.53 0.47
O -1.03 -0.75 1.69
F -1.08 -2.26 0.13
C -1.60 0.17 -0.46
Cl -1.24 0.18 -2.13
N -2.63 0.72 0.06
O -3.42 1.35 -0.86
H 2.27 2.36 -0.62
H 2.17 0.91 -1.65
H 3.10 0.88 -0.13
H 0.97 -0.90 -0.88
H 2.54 -1.28 0.83
H 1.44 -0.84 2.00
H -1.21 -1.85 1.26
H -4.12 1.72 -0.32

Product (Å), 0.09 eV from the start
C 2.24 1.04 -0.60
O 1.08 0.95 0.20
C 0.53 -0.35 0.23
N 1.09 -1.23 1.23
C -0.94 -0.11 0.57
O -1.40 -0.41 1.64
F 0.26 -3.53 0.23
C -1.75 0.61 -0.47
Cl -1.23 0.58 -2.10
N -2.80 1.22 -0.07
O -3.48 1.85 -1.08
H 2.54 2.09 -0.60
H 2.03 0.73 -1.63
H 3.06 0.44 -0.19
H 0.63 -0.82 -0.75
H 2.10 -1.22 1.19
H 0.78 -0.95 2.15
H 0.56 -2.77 0.71
H -4.22 2.25 -0.61

Bond lengths, start to saddle to product (Å; atoms in order): C5–F7 1.38, 1.81, 3.64; O6–H18 0.96, 1.20, 3.21; F7–H18 2.74, 1.22, 0.95